Calculated reaction energies (gas phase, electronic energies; closed-shell steps only; ±0.5 kcal/mol)

C[C@@H]1[C@H:1](F)[C@@:2]1(C)[PH2:3]>>CC([CH2:1]F)[C:2](C)=[PH:3]
broken C1–C2, P3–H4; formed C1–H4
ΔE = -9 kcal/mol